Loss of hydrogen sulfide: 6 computed examples (gas phase, no zero-point energy; products apart; closed-shell steps only)

reaction energy, barrier in kcal/mol
CC[C@@]1(O)C[C@]1(C)S → C=C1CC1(O)CC.S: 35 ± 1, 77 ± 1
CC[C@@]1(O)C[C@]1(C)S → CCC1(O)C=C1C.S: 40 ± 1, 79 ± 1
C=C1CC(S)C(=N)O1 → C=C1C=CC(=N)O1.S: 12 ± 1, 71 ± 2
CC/C(CC(C)S)=C(\C)O → C=CC/C(CC)=C(/C)O.S: 24 ± 1, 70 ± 1
CC(F)(S)O/C=C/CCN → C=C(F)O/C=C/CCN.S: 27 ± 1, 62 ± 1
SC1CCNS1 → C1=CSNC1.S: 20 ± 1, 57 ± 1